Calculated relative energies of isomers, kJ/mol (gas phase, no zero-point energy; best shapes found)

| isomer | energy |
|---|---|
| CC1=CCC(C(=O)/N=C\S)O1 | 0 |
| CC1=CCC(C=O)(/N=C\S)O1 | 42 ± 3 |
| C=CC1(C)OC/C(=N\C=S)O1 | 49 ± 3 |
| C=CC1(C)OC=C(/N=C\S)O1 | 99 ± 3 |
| C=CC(C)(O)OC=C=NC=S | 204 ± 3 |
| C[C@@]12OC3=N[C@@H](S)C[C@@H]1[C@H]3O2 | 224 ± 3 |

---

| isomer | energy |
|---|---|
| O=C(C/N=P\O)C(=S)Cl | 0 |
| O=C1OP2CN2SC1Cl | 28 ± 3 |
| O=C=C(Cl)SN1CP1O | 118 ± 3 |

---

| isomer | energy |
|---|---|
| C[C@@]1(O)CN[C@@H](N)O1 | 0 |
| CC(O)(O)CNC=N | 4 ± 2 |
| CC(=O)CNC(N)O | 14 ± 2 |

---

| isomer | energy |
|---|---|
| C[C@@]1(C(O)O)CO[C@@H](N)C1 | 0 |
| C[C@@]1(CO)C[C@@H](N)O[C@@H]1O | 3 ± 3 |
| CC(/C=C/N)(CO)C(O)O | 51 ± 3 |
| CC(CO)(CC=N)C(O)O | 51 ± 3 |
| CC(/[C-]=C/[NH3+])(CO)C(O)O | 353 ± 3 |

---

| isomer | energy |
|---|---|
| C=C1[C@@H](O)CO[C@@H]1CCl | 0 |
| C=C(/C=C\Cl)C(O)CO | 27 ± 3 |
| OC[C@@H](O)C1=C[C@@H](Cl)C1 | 52 ± 3 |

---

| isomer | energy |
|---|---|
| CC[SiH](N)F | 0 |
| CC(N)[SiH2]F | 156 ± 1 |
| CC(F)[SiH2]N | 257 ± 1 |